Calculated relative energies of isomers, kcal/mol (gas phase, no zero-point energy; best shapes found; machine-learned potential)

O=CC(=S)/C(=C\O)CBr  0.0
O=C/C(S)=C(/C=O)CBr  0.8 ± 0.6
OC1[O+]=CC([S-])=C1CBr  23.4 ± 2.1
O=C[C@]1(CBr)C(=S)[C@@H]1O  31.3 ± 0.7

---

CC1(F)CSC1  0.0
CC1(CF)CS1  2.8 ± 0.4
C[C@]1(F)C[C@@H]1S  13.5 ± 0.4

---

C#CCC(=O)SS/C=N/C  0.0
C#CCC(=S)ON(C)C=S  42.1 ± 0.7
CN(C=S)OC1C=C=CS1  77.5 ± 2.1

---

COC1CCN=C1BNN  0.0
CON1CCC=C1BNN  32.7 ± 0.7
CON1CCC/C1=[BH-]\N=[NH2+]  56.4 ± 0.7

---

C=NC(=C=O)CN  0.0
C=NC#COCN  34.0 ± 0.5
NCOC12[C]N1C2  60.6 ± 0.5

---

CC(=O)C(=O)NN  0.0
CC1(O)NNC1=O  18.4 ± 0.5
C/C([O-])=C(/O)[NH+]=N  27.6 ± 0.5
CC1(O)NN=C1O  30.2 ± 0.5